Easiest computed reactions found for FC(F)CCBr, by partner (electronic energies, gas phase; reactants and products apart; closed-shell steps only; from a machine-learned potential)

barrier and reaction energy in kcal/mol
methylenetrimethylphosphorane → CP(C)(C)(C)C(Br)CC(F)F   25.8 ± 0.8   1.7 ± 0.8
hydrogen chloride → F.FC(Cl)CCBr   49.8 ± 0.5   1.4 ± 0.5
hydrogen fluoride → Br.FCCC(F)F   59.1 ± 0.5   8.0 ± 0.5
boron trifluoride → F.FB(F)C(CBr)C(F)F   67.7 ± 0.7   33.3 ± 0.7
hydrogen cyanide → FC(F)CC/N=C\Br   68.1 ± 2.1   -6.8 ± 0.6